Calculated reaction energies (electronic energies, gas phase; reactants and products apart; closed-shell steps only; ±0.9 kcal/mol)

reactant: CS.c1ccc(-c2ccco2)nc1
product: CS[C@H]1C=C[C@H](c2ccccn2)O1
reaction energy: -1.1 kcal/mol

reactant: CS.c1ccc(-c2ccco2)nc1
product: CSC1(c2ccco2)C=CCC=N1
reaction energy: 14.2 kcal/mol

reactant: CS.c1ccc(-c2ccco2)nc1
product: CSC1CC=C(c2ccccn2)O1
reaction energy: -6.1 kcal/mol

reactant: CS.c1ccc(-c2ccco2)nc1
product: CS[C@H]1C=CO[C@@H]1c1ccccn1
reaction energy: -2.7 kcal/mol

* * *

reactant: C/C(N=O)=C(/CF)CP
product: CC1=NO[C@H](F)[C@H]1CP
reaction energy: -31.3 kcal/mol

* * *

reactant: O=C1CO[C@]2(Cl)O[C@H]1P2
product: O=C(C=P)COC(=O)Cl
reaction energy: -19.5 kcal/mol

reactant: O=C1CO[C@]2(Cl)O[C@H]1P2
product: O=CC(=O)COC(=P)Cl
reaction energy: 7.9 kcal/mol

reactant: O=C1CO[C@]2(Cl)O[C@H]1P2
product: O=C(CO)C1OC(Cl)=P1
reaction energy: -0.8 kcal/mol

reactant: O=C1CO[C@]2(Cl)O[C@H]1P2
product: O=C1COC(Cl)=PC1O
reaction energy: -9.6 kcal/mol

reactant: O=C1CO[C@]2(Cl)O[C@H]1P2
product: O=CCOC1(Cl)OC=P1
reaction energy: 16.2 kcal/mol

reactant: O=C1CO[C@]2(Cl)O[C@H]1P2
product: O[C@]12CO[C@]3(Cl)O[C@H]1P32
reaction energy: 8.7 kcal/mol

reactant: O=C1CO[C@]2(Cl)O[C@H]1P2
product: OC1=CO[C@]2(Cl)O[C@H]1P2
reaction energy: 12.5 kcal/mol

* * *

reactant: O=[O+][O-].Oc1ccccn1
product: OC1=NC=C[C@H]2OOO[C@@H]12
reaction energy: -24.0 kcal/mol

reactant: O=[O+][O-].Oc1ccccn1
product: O[C@]12N=CC=C[C@H]1OOO2
reaction energy: -23.9 kcal/mol

reactant: O=[O+][O-].Oc1ccccn1
product: OC1=C[C@H]2OOO[C@H]2C=N1
reaction energy: -18.1 kcal/mol

reactant: O=[O+][O-].Oc1ccccn1
product: OOOc1ccnc(O)c1
reaction energy: -46.1 kcal/mol

* * *

reactant: CS[C@H](C)C#C[C@@H]1CN1
product: C=S.CC=C=CC1CN1
reaction energy: 26.2 kcal/mol

reactant: CS[C@H](C)C#C[C@@H]1CN1
product: CSC(C)C#CCC=N
reaction energy: -15.9 kcal/mol

reactant: CS[C@H](C)C#C[C@@H]1CN1
product: CSC(C)=C=C=CCN
reaction energy: -8.8 kcal/mol

reactant: CS[C@H](C)C#C[C@@H]1CN1
product: C/N=C/C#CC(C)SC
reaction energy: -11.4 kcal/mol

reactant: CS[C@H](C)C#C[C@@H]1CN1
product: CS[C@H](C)/C=C1\[C@@H]2CN12
reaction energy: 11.4 kcal/mol

reactant: CS[C@H](C)C#C[C@@H]1CN1
product: C#CC(C)SC.C1=NC1
reaction energy: 35.2 kcal/mol

* * *

reactant: C=CC=C.O=C(O)Cc1ccccn1
product: O=C(O)CC1=C[C@H]2CC=CC[C@H]2C=N1
reaction energy: -9.4 kcal/mol

reactant: C=CC=C.O=C(O)Cc1ccccn1
product: C=C/C=C/C1C=CCC(CC(=O)O)=N1
reaction energy: 8.8 kcal/mol

reactant: C=CC=C.O=C(O)Cc1ccccn1
product: C=CC(=C)C1(CC(=O)O)C=CCC=N1
reaction energy: 14.9 kcal/mol

reactant: C=CC=C.O=C(O)Cc1ccccn1
product: C=C=CC[C@H]1C=CC=N[C@@H]1CC(=O)O
reaction energy: 25.1 kcal/mol

* * *

reactant: C=CC(=C)C.CSc1ccccn1
product: C=C[C@]1(C)C[C@@H]2C=C[C@H]1N=C2SC
reaction energy: -4.2 kcal/mol

reactant: C=CC(=C)C.CSc1ccccn1
product: C=C(C)[C@H]1C[C@@H]2C=C[C@@]1(SC)N=C2
reaction energy: 2.5 kcal/mol

reactant: C=CC(=C)C.CSc1ccccn1
product: CSc1cccc(CC=C(C)C)n1
reaction energy: -25.1 kcal/mol

reactant: C=CC(=C)C.CSc1ccccn1
product: C=C=C(C)CC1C=C(SC)N=CC1
reaction energy: 24.9 kcal/mol

* * *

reactant: CC(=O)Nc1ccccn1.c1cc[nH]c1
product: CC(=O)NC1=N[C@H]2C=C[C@@H]1[C@@H]1NC=C[C@@H]12
reaction energy: 17.2 kcal/mol

* * *

reactant: CBC.c1ccc(-c2cccs2)nc1
product: CB(C)C1C=CC=N/C1=C1/CC=CS1
reaction energy: 14.0 kcal/mol

reactant: CBC.c1ccc(-c2cccs2)nc1
product: CB(C)C1C=CCC(c2cccs2)=N1
reaction energy: -2.9 kcal/mol

reactant: CBC.c1ccc(-c2cccs2)nc1
product: C[B-]1(C)[S+]2CC=CC21c1ccccn1
reaction energy: -13.2 kcal/mol

reactant: CBC.c1ccc(-c2cccs2)nc1
product: C[B-]1(C)C2C=CSC2=C2CC=CC=[N+]21
reaction energy: -5.2 kcal/mol

reactant: CBC.c1ccc(-c2cccs2)nc1
product: CBC[C@H]1C=C[C@H](c2cccs2)N=C1
reaction energy: 18.2 kcal/mol

* * *

reactant: C#N.FC(F)(F)Oc1ccccn1
product: FC(F)(F)OC1=N[C@H]2C=C[C@@H]1C=N2
reaction energy: 15.9 kcal/mol

reactant: C#N.FC(F)(F)Oc1ccccn1
product: FC(F)(F)O[C@@]12C=C[C@@H](C=N1)C=N2
reaction energy: 17.4 kcal/mol

reactant: C#N.FC(F)(F)Oc1ccccn1
product: FC(F)(F)OC1=N[C@H]2C=C[C@@H]1N=C2
reaction energy: 16.2 kcal/mol

reactant: C#N.FC(F)(F)Oc1ccccn1
product: FC(F)(F)O[C@]12C=C[C@H](C=N1)N=C2
reaction energy: 19.9 kcal/mol

reactant: C#N.FC(F)(F)Oc1ccccn1
product: N#CC1C=CCC(OC(F)(F)F)=N1
reaction energy: 4.0 kcal/mol

reactant: C#N.FC(F)(F)Oc1ccccn1
product: N#CC1(OC(F)(F)F)C=CCC=N1
reaction energy: 15.8 kcal/mol

reactant: C#N.FC(F)(F)Oc1ccccn1
product: N#CC1C=CNC(OC(F)(F)F)=C1
reaction energy: 7.4 kcal/mol

reactant: C#N.FC(F)(F)Oc1ccccn1
product: N=CC1(OC(F)(F)F)C=C=CC=N1
reaction energy: 73.1 kcal/mol

* * *

reactant: C=CC(C#N)(CCl)SCC
product: C/C=C(\C#N)CCl.CC=S
reaction energy: 15.1 kcal/mol

reactant: C=CC(C#N)(CCl)SCC
product: C=CC(=C=N)CCl.CC=S
reaction energy: 40.8 kcal/mol

reactant: C=CC(C#N)(CCl)SCC
product: C#C.CCSC(=C=N)CCl
reaction energy: 60.4 kcal/mol

reactant: C=CC(C#N)(CCl)SCC
product: C=S.CC/C=C(\C#N)CCl
reaction energy: 21.2 kcal/mol

* * *

reactant: CC(=O)c1ccccn1.c1cc[nH]c1
product: CC(=O)[C@]12C=C[C@H](C=N1)[C@@H]1C=CN[C@@H]12
reaction energy: 18.9 kcal/mol

reactant: CC(=O)c1ccccn1.c1cc[nH]c1
product: CC(=O)C1=NCC=CC1c1ccc[nH]1
reaction energy: 5.2 kcal/mol

reactant: CC(=O)c1ccccn1.c1cc[nH]c1
product: CC(=O)C1=C[C@H]([C@@H]2C=CN=C2)CC=N1
reaction energy: 25.8 kcal/mol